Calculated reactions, lowest barriers found (electronic energies, gas phase; closed-shell steps only; machine-learned potential)

# C/N=C(/N)C(C)(S)S
→ CNC(=N)C(C)(S)S: barrier 43.0 ± 0.6 kcal/mol, energy change -7.9 ± 0.6 kcal/mol

# CCC(=O)C(F)/C(C)=C\N
→ CC/C(O)=C(\F)C(C)C=N: barrier 63.6 ± 0.7 kcal/mol, energy change 12.2 ± 0.7 kcal/mol
→ C=C1[C@H](F)[C@](O)(CC)[C@@H]1N: barrier 67.0 ± 0.8 kcal/mol, energy change 22.3 ± 0.7 kcal/mol
→ CCC(=O)[C@H](F)[C@@H](C)C=N: barrier 69.5 ± 0.7 kcal/mol, energy change 2.1 ± 0.7 kcal/mol
→ C/C=C(\O)C(F)/C(C)=C\N: barrier 77.5 ± 0.7 kcal/mol, energy change 12.1 ± 0.7 kcal/mol

# C[C@H]1C2=NSC(=S)[C@@H]21
→ CC(C#N)C=C1SS1: barrier 18.2 ± 0.6 kcal/mol, energy change -35.0 ± 0.6 kcal/mol
→ C[C@@H]1SC(=S)[C@H]1C#N: barrier 32.3 ± 2.1 kcal/mol, energy change -48.0 ± 0.6 kcal/mol
→ CC1C2=NSC(S)=C21: barrier 55.5 ± 0.6 kcal/mol, energy change 14.2 ± 0.6 kcal/mol